Computed reactions, easiest found (gas phase, electronic energies; relative to separate molecules; products apart, ions in contact; closed-shell steps only)

reaction, barrier, reaction energy (eV)
CCC(C)/C(Cl)=C(/C)CO >> C=C(C)/C(Cl)=C(\C)CC.O  3.06 ± 0.03  0.36 ± 0.03
CCC(C)/C(Cl)=C(/C)CO >> C/C=C(\Cl)C(C)CC.C=O  3.34 ± 0.09  0.73 ± 0.03
C=COC#CC(C)(N)N=C >> C=COC#CC(C)=N.C=N  2.41 ± 0.03  0.62 ± 0.03
C=COC#CC(C)(N)N=C >> C#COC=C.C=NC(C)=N  2.68 ± 0.03  0.69 ± 0.03
C=COC#CC(C)(N)N=C >> C=COC#CC(=C)N=C.N  3.15 ± 0.03  0.66 ± 0.03
CN(C)OC1=NCCC1 >> C=NC.O=C1CCCN1  1.56 ± 0.03  -1.41 ± 0.03
CN(C)OC1=NCCC1 >> CN(C)N1CCCC1=O  1.80 ± 0.09  -1.28 ± 0.03
CN(C)OC1=NCCC1 >> CN(C)OC1=[NH+][CH-]CC1  3.64 ± 0.03  2.01 ± 0.03
CN(C)OC1=NCCC1 >> CN(C)OC1=CCCN1  4.23 ± 0.03  0.52 ± 0.03
NC1(O)C=C1O[SiH3] >> N/C(O)=C\[C]O[SiH3]  0.73 ± 0.02  -0.42 ± 0.02
NC1(O)C=C1O[SiH3] >> C=C(O[SiH3])C(N)=O  0.80 ± 0.02  -2.59 ± 0.02
NC1(O)C=C1O[SiH3] >> NC(=O)/C=C/O[SiH3]  0.85 ± 0.02  -2.54 ± 0.02
NC1(O)C=C1O[SiH3] >> NC1=CC1=O.O[SiH3]  1.34 ± 0.02  -0.35 ± 0.02
NC1(O)C=C1O[SiH3] >> NC1=CC1(O)O[SiH3]  2.05 ± 0.02  -0.29 ± 0.02
CC(O)(O)CC(=[NH2+])O >> CC(=O)CC(=[NH2+])O.O  1.66 ± 0.02  0.06 ± 0.02
CC(O)(O)CC(=[NH2+])O >> CC(O)(O)CC([NH3+])=O  2.45 ± 0.02  0.62 ± 0.02
CC(O)(O)CC(=[NH2+])O >> C.[NH2+]=C(O)CC(=O)O  3.89 ± 0.03  0.44 ± 0.02
CC(O)(O)CC(=[NH2+])O >> C/C(O)=C\C(=[NH2+])O.O  3.95 ± 0.03  0.60 ± 0.02
CC1=C(S)PC1.N[C@]12C[C@H]1P2 >> C[C@@H]1CP[C@@]1(S)P1[C@@H]2C[C@@]21N  1.65 ± 0.09  -0.99 ± 0.03
CC1=C(S)PC1.N[C@]12C[C@H]1P2 >> C[C@@]1(N[C@]23C[C@H]2P3)CP[C@H]1S  1.93 ± 0.04  -0.76 ± 0.03
CC1=C(S)PC1.N[C@]12C[C@H]1P2 >> C[C@]1(N[C@]23C[C@H]2P3)CP[C@@H]1S  1.97 ± 0.04  -0.64 ± 0.03
N#CC(=O)C1(Cl)CN1 >> C=[NH+]/C(Cl)=C(/[O-])C#N  1.35 ± 0.02  0.11 ± 0.03
N#CC(=O)C1(Cl)CN1 >> Cl.N#CC(=O)C1=NC1  2.37 ± 0.02  1.22 ± 0.02
N#CC(=O)C1(Cl)CN1 >> C=C(Cl)NC(=O)C#N  2.98 ± 0.09  -1.09 ± 0.02
N#CC(=O)C1(Cl)CN1 >> N=C1C(=O)C2(Cl)CN12  3.63 ± 0.02  0.71 ± 0.02
C#CC(C)(F)OC(=C)OC >> COC(=O)CC=C=C(C)F  0.99 ± 0.03  -1.45 ± 0.03
C#CC(C)(F)OC(=C)OC >> C#CC(=C)F.COC(C)=O  1.85 ± 0.03  -0.43 ± 0.03
C#CC(C)(F)OC(=C)OC >> C#CC(C)=O.C=C(F)OC  3.00 ± 0.03  0.29 ± 0.03
C#CC(C)(F)OC(=C)OC >> C#CC(C)(O)F.C#COC  3.42 ± 0.03  1.72 ± 0.03
C=CCC(=C)C=S >> C1=C2CC(CS1)C2  2.43 ± 0.02  1.21 ± 0.02
CO[C@H](N)[C@@](C)(N)Br >> COC(N)C(C)=[NH2+].[Br-]  0.92 ± 0.03  0.41 ± 0.03
CO[C@H](N)[C@@](C)(N)Br >> CC(N)(Br)C=N.CO  2.89 ± 0.02  0.80 ± 0.02
C=C/C(NO)=C1/CO1 >> C=CC1(NO)OC1=C  1.07 ± 0.09  -0.26 ± 0.02
C=C/C(NO)=C1/CO1 >> C=C/C(=[NH+]\O)C(=C)[O-]  1.11 ± 0.09  -0.08 ± 0.02
C=C/C(NO)=C1/CO1 >> C=C/C(=[NH+]/O)C(=C)[O-]  1.14 ± 0.09  -0.31 ± 0.02
C=C1OBCCC1C >> CC1CCBCC1=O  1.55 ± 0.03  0.83 ± 0.02
C=C1OBCCC1C >> CC1=[O+][BH-]=CCC1C  2.91 ± 0.02  1.78 ± 0.02
C=C1OBCCC1C >> C[C@]12C[C@H]1CCBO2  3.66 ± 0.09  0.46 ± 0.02
C=C1OBCCC1C >> C=C=C(C)CCBO  4.02 ± 0.03  0.99 ± 0.02
C=C1OBCCC1C >> C#COBCCCC  5.10 ± 0.09  2.12 ± 0.02